Calculated reaction energies (gas phase, no zero-point energy; products apart; machine-learned potential, ±0.6 kcal/mol)

reaction, reaction energy (kcal/mol)
C=CC(CC)=[N+]=C=C[O-]>>CCC1=CCC(C=O)=N1,-49.5
C=CC(CC)=[N+]=C=C[O-]>>C=C/C(CC)=N/C=C=O,-21.1
C=CC(CC)=[N+]=C=C[O-]>>[C-]#[N+]C(C=C)CC.[C-]#[O+],-21.4
C=CC(CC)=[N+]=C=C[O-]>>CCC1=CCOC=C=N1,5.6
C=CC(CC)=[N+]=C=C[O-]>>[C-]#[N+]C(C=C)(C=O)CC,-20.8
SP1[C@H]2CCC[C@@H]1O2>>O=CCCC/C=P/S,0.3
SP1[C@H]2CCC[C@@H]1O2>>O=CCCC/C=P\S,-0.7
SP1[C@H]2CCC[C@@H]1O2>>S=PC1CCCCO1,-6.5